Substituent effects on [R]C=CC=O with methylborane (addition), calculated (gas phase, no zero-point energy; relative to separate molecules; lowest routes found; ±0.03 eV)

R = methylsulfinyl: BC.CS(=O)/C=C/C=O → CBC(C=O)CS(C)=O

R,barrier relative to R = H / eV,reaction energy / eV
H,0.00,-1.48
fluoromethyl,0.03,-1.60
phenoxy,0.06,-1.29
trifluoromethoxy,0.15,-1.46
methylsulfinyl,0.15,-1.49
2-furyl,0.17,-1.25
(R = H: -0.15 eV)